Calculated reactions (gas phase, electronic energies; relative to the pair in contact; closed-shell steps only; ±2 kJ/mol)

Reactant: FC1=[NH+]C=CC1.O
Product: OC1CCC(F)=[NH+]1
Barrier: 310 kJ/mol